Calculated start, saddle point and product (electronic energies, gas phase; from a machine-learned potential, ±0.03 eV)

CCC1(C=O)CCCN1C → CC/C(=C/O)CC/C=N/C

Reactant (Å):
C 1.43 -2.06 -0.03
C 0.89 -1.15 1.06
C -0.15 -0.14 0.57
C -0.38 0.90 1.66
O -1.44 1.41 1.92
C -1.49 -0.77 0.15
C -1.96 0.02 -1.08
C -0.93 1.14 -1.23
N 0.28 0.56 -0.65
C 1.37 1.50 -0.54
H 1.97 -1.50 -0.79
H 2.11 -2.80 0.40
H 0.63 -2.60 -0.53
H 1.72 -0.61 1.52
H 0.44 -1.74 1.86
H 0.54 1.23 2.19
H -1.34 -1.82 -0.09
H -2.20 -0.71 0.97
H -2.97 0.42 -0.95
H -1.96 -0.61 -1.96
H -0.74 1.41 -2.27
H -1.25 2.04 -0.69
H 1.68 1.80 -1.54
H 1.11 2.41 0.02
H 2.23 1.02 -0.05

Transition state (Å), 2.26 eV above it:
C 1.49 -1.99 -0.14
C 0.91 -1.24 1.05
C -0.19 -0.25 0.70
C -0.35 0.83 1.61
O -1.35 1.71 1.36
C -1.49 -0.84 0.15
C -1.96 -0.00 -1.07
C -0.87 1.01 -1.25
N 0.25 0.59 -0.69
C 1.39 1.49 -0.64
H 2.01 -1.33 -0.83
H 2.20 -2.75 0.20
H 0.71 -2.50 -0.72
H 1.70 -0.72 1.58
H 0.48 -1.95 1.75
H 0.51 1.22 2.16
H -1.32 -1.88 -0.14
H -2.24 -0.83 0.94
H -2.93 0.47 -0.90
H -2.06 -0.65 -1.95
H -0.96 1.97 -1.73
H -1.41 1.85 0.37
H 1.86 1.51 -1.62
H 1.10 2.51 -0.37
H 2.11 1.13 0.09

Product (Å), at 0.57 eV:
C 1.68 -0.87 0.91
C 0.52 -0.91 1.89
C -0.74 -0.24 1.42
C -1.25 0.78 2.12
O -2.42 1.44 1.85
C -1.44 -0.80 0.20
C -1.49 0.13 -1.03
C -0.13 0.58 -1.46
N 0.44 0.11 -2.48
C 1.77 0.61 -2.78
H 1.99 0.16 0.72
H 2.53 -1.42 1.30
H 1.41 -1.31 -0.05
H 0.82 -0.46 2.84
H 0.29 -1.96 2.11
H -0.77 1.18 2.99
H -0.95 -1.73 -0.10
H -2.47 -1.07 0.46
H -2.09 1.01 -0.82
H -1.95 -0.40 -1.87
H 0.36 1.33 -0.82
H -2.87 1.00 1.13
H 1.78 1.02 -3.78
H 2.11 1.37 -2.07
H 2.47 -0.23 -2.76

Bond lengths, start to saddle to product (Å; atoms in order): C3–N9 1.48, 1.68, 4.09; C8–H22 1.10, 1.90, 3.78; O5–H22 2.69, 1.00, 0.96


O=C1NC2(CC2)OC(=O)O1 → O=C1OC(O)=NC2(CC2)O1 ([1,3] hydrogen shift)

Reactant (Å):
O 2.09 2.09 1.13
C 1.34 1.41 0.52
N 0.80 0.22 0.90
C -0.07 -0.44 0.01
C -0.75 -1.69 0.39
C -1.55 -0.41 0.20
O 0.39 -0.36 -1.33
C 0.64 0.90 -1.74
O 0.67 1.22 -2.88
O 0.88 1.81 -0.73
H 1.30 -0.30 1.61
H -0.60 -2.05 1.39
H -0.83 -2.44 -0.38
H -1.92 0.09 1.09
H -2.16 -0.33 -0.68

Transition state (Å), 2.21 eV above it:
O 1.92 1.91 1.35
C 1.28 1.33 0.42
N 0.71 0.25 0.86
C -0.16 -0.45 -0.01
C -0.68 -1.80 0.30
C -1.62 -0.60 0.25
O 0.23 -0.26 -1.37
C 0.68 0.92 -1.79
O 0.70 1.25 -2.93
O 1.23 1.77 -0.83
H 1.32 0.81 1.88
H -0.42 -2.20 1.27
H -0.73 -2.50 -0.51
H -1.99 -0.20 1.18
H -2.28 -0.53 -0.60

Product (Å), at 0.43 eV:
O 1.97 1.93 1.29
C 1.20 1.16 0.53
N 0.58 0.14 0.94
C -0.21 -0.50 -0.04
C -0.74 -1.85 0.21
C -1.68 -0.66 0.18
O 0.19 -0.28 -1.40
C 0.68 0.90 -1.75
O 0.75 1.29 -2.87
O 1.19 1.68 -0.73
H 1.92 1.57 2.18
H -0.50 -2.29 1.16
H -0.77 -2.52 -0.64
H -2.08 -0.30 1.12
H -2.31 -0.55 -0.69

Changing bonds at start, saddle and product (Å; atoms numbered as listed): N3–H11 1.00, 1.32, 2.32; O1–H11 2.56, 1.36, 0.96